Loss of propene, calculated (gas phase, no zero-point energy; products apart; closed-shell steps only; machine-learned potential)

(reaction energy; kJ/mol)
- CC(C)N1CC1=C=CO → C=CC.O/C=C\C1=NC1: -17 ± 3
- CC(C)S/C(C=O)=C/F → C=CC.O=CC(=S)CF: 119 ± 3
- CC(=N)C(C)C(C)C → C/C=C(/C)N.C=CC: 113 ± 2
- COC(=C=S)C(C)C → C=CC.COC#CS: 185 ± 2
- CCCON=C=NC → C/N=C\N=O.C=CC: 112 ± 9
- C#CC(S)(CN)C(C)C → C=C=C(S)CN.C=CC: 93 ± 3
- CC(C)S/C(C=O)=C/F → C=CC.O=C/C(S)=C\F: 104 ± 3
- CC(C)NC(C)S → C=CC.CC(N)S: 78 ± 2
- C=C(C)C(O)SNC → C=CC.CNSC=O: 45 ± 2
- C=C(C)C(O)(CO)CF → C=CC.O=C(CO)CF: 66 ± 3